Easiest calculated reactions found for C#CC=N, by partner (gas phase, electronic energies; relative to separate molecules)

| partner | products | barrier (kcal/mol) | reaction energy (kcal/mol) |
|---|---|---|---|
| phosphaethene | CPC=C=C=N | 17.4 ± 0.4 | -27.1 ± 0.4 |
| dimethylamine | C[NH+](C)C=C=C[NH-] | 19.7 ± 0.5 | 17.6 ± 0.5 |
| furan | C#C[C@@H]1N[C@@H]2C=C[C@H]1O2 | 22.2 ± 0.6 | -2.4 ± 0.6 |
| 2-methoxybutadiene | COC1=CCC=C(C=N)C1 | 23.1 ± 0.7 | -65.5 ± 0.7 |
| hydrogen sulfide | NC=C=CS | 26.0 ± 0.4 | -19.8 ± 0.4 |
| methylamine | [CH-]=C(C=N)[NH2+]C | 29.8 ± 0.4 | 24.8 ± 0.5 |
| aniline | N=CC1=C[C@H]2C=C[C@]1(N)C=C2 | 30.7 ± 0.8 | -5.8 ± 0.8 |
| formic acid | NC=C=COC=O | 31.3 ± 0.5 | -11.4 ± 0.5 |
| hydroxyborane | BOC(N)C#C | 34.2 ± 0.4 | -11.6 ± 0.4 |
| methylborane | CBC=C=CN | 44.6 ± 0.4 | -38.5 ± 0.4 |